Easiest reactions found, calculated (gas phase, electronic energies; products apart; closed-shell steps only)

reaction, barrier, reaction energy (kJ/mol)
CON(CN)C(C)=C(C)C >> C/C(=N\CN)C(C)C.C=O  107 ± 3  -112 ± 3
C#CN1CC=CC1=O >> C#C/N=C/CC=C=O  220 ± 2  124 ± 2
C#CN1CC=CC1=O >> C#CN/C=C\C=C=O  312 ± 2  130 ± 2
C/C=C(\C)CN(C)C >> C=CC(=C)C.CNC  322 ± 2  77 ± 2
CO[C@H]1[C@@H](O)COC1(C)C >> C=C(C)[C@@H](OC)[C@@H](O)CO  281 ± 2  47 ± 2
CO[C@H]1[C@@H](O)COC1(C)C >> COC1C=COC1(C)C.O  319 ± 2  34 ± 2
CO[C@H]1[C@@H](O)COC1(C)C >> COC(C=O)C(C)(C)OC  374 ± 2  58 ± 2
CO[C@H]1[C@@H](O)COC1(C)C >> COCC(C)(C)OCC=O  414 ± 2  47 ± 2
C/C(=C\O)C(C)(O)Br >> Br.CC(=O)/C(C)=C/O  69 ± 2  18 ± 3
C/C(=C\O)C(C)(O)Br >> Br.C=C(O)/C(C)=C/O  115 ± 2  74 ± 3
C/C(=C\O)C(C)(O)Br >> C[C@@]1(Br)[C@@H](O)[C@]1(C)O  190 ± 2  66 ± 2
C/C(=C\O)C(C)(O)Br >> C/C=C\O.CC(=O)Br  279 ± 2  38 ± 2
CC1COCC1=C=N >> C=C(C#N)C(C)CO  244 ± 2  -84 ± 2
CC1COCC1=C=N >> C=CCOCC#CN  247 ± 2  132 ± 2
CC1COCC1=C=N >> C[C@H]1COC[C@@]12C=N2  273 ± 2  65 ± 2
CC1COCC1=C=N >> C=C(C=N)C(C)C=O  295 ± 2  -51 ± 2
CC1COCC1=C=N >> CC(=C=N)C(C)C=O  311 ± 9  -19 ± 2
CC1COCC1=C=N >> C.N#CC1=CCOC1  344 ± 2  -26 ± 2
CC1COCC1=C=N >> C=C(C)C(=C=N)CO  350 ± 2  12 ± 2
CC1COCC1=C=N >> C=CCOCC=C=N  380 ± 9  82 ± 2